Easiest reactions found, calculated (electronic energies, gas phase; reactants and products apart; from a machine-learned potential)

CS(=O)(=O)C1=CC1.O=CO
1. CS(=O)(O)=C1CC1C(=O)O; ΔE = -9.9 ± 0.7 kcal/mol   activation energy 54.8 ± 0.7 kcal/mol
2. CS1(=O)=C2CC2C(O)OO1; ΔE = 72.5 ± 0.7 kcal/mol   activation energy 79.9 ± 0.7 kcal/mol

* * *

CN(C)C1=CC1.O=CO
1. CN(C)C1(OC=O)CC1; ΔE = -37.5 ± 0.6 kcal/mol   activation energy 0.1 ± 0.6 kcal/mol
2. CN(C)[C@@H]1C[C@H]1OC=O; ΔE = -34.5 ± 0.6 kcal/mol   activation energy 35.0 ± 0.6 kcal/mol

* * *

CC(=O)C1=CC1.O=CO
1. CC(O)(OC=O)C1=CC1; ΔE = -7.5 ± 0.4 kcal/mol   activation energy 11.9 ± 0.4 kcal/mol
2. CC(=O)[C@@H]1C[C@H]1OC=O; ΔE = -41.7 ± 0.4 kcal/mol   activation energy 20.9 ± 0.4 kcal/mol
3. CC1=C2C[C@@H]2O[C@H](O)O1; ΔE = -2.1 ± 0.4 kcal/mol   activation energy 28.2 ± 0.4 kcal/mol
4. C=C(OC(O)O)C1=CC1; ΔE = 9.1 ± 0.4 kcal/mol   activation energy 38.6 ± 0.4 kcal/mol
5. CC(=O)C1(C(O)O)C=C1; ΔE = -4.1 ± 0.4 kcal/mol   activation energy 38.9 ± 0.4 kcal/mol

* * *

O=CO.OCC1=CC1
1. O=CO[C@@H]1C[C@H]1CO; ΔE = -37.8 ± 0.3 kcal/mol   activation energy 28.6 ± 0.3 kcal/mol
2. O=COC1(CO)CC1; ΔE = -41.7 ± 0.3 kcal/mol   activation energy 45.6 ± 0.3 kcal/mol
3. OCOC1(CO)C=C1; ΔE = 5.7 ± 0.3 kcal/mol   activation energy 47.4 ± 0.4 kcal/mol

* * *

C1=C(Oc2ccccc2)C1.O=CO
1. O=COC1(Oc2ccccc2)CC1; ΔE = -42.8 ± 0.5 kcal/mol   activation energy 29.3 ± 0.5 kcal/mol
2. O=CO[C@@H]1C[C@H]1Oc1ccccc1; ΔE = -39.3 ± 0.5 kcal/mol   activation energy 29.8 ± 0.5 kcal/mol
3. OC(O)C1C=C1Oc1ccccc1; ΔE = -4.0 ± 0.5 kcal/mol   activation energy 31.2 ± 0.5 kcal/mol
4. O=CO[C@@H]1C=CC=C[C@H]1OC1=CC1; ΔE = 20.2 ± 0.6 kcal/mol   activation energy 60.1 ± 0.6 kcal/mol
5. O=C(O)C1C=CCC(OC2=CC2)=C1; ΔE = 5.5 ± 0.6 kcal/mol   activation energy 61.6 ± 0.6 kcal/mol

* * *

C#[N+][O-].O=C(O)CC1=CC1
1. O=C(O)C[C@@]12C[C@@H]1C=NO2; ΔE = -72.2 ± 0.7 kcal/mol   activation energy 7.8 ± 0.7 kcal/mol
2. C#CCC(=O)O.C#N.C=O; ΔE = -45.0 ± 0.7 kcal/mol   activation energy 66.9 ± 2.1 kcal/mol

* * *

C#[N+][O-].FC(F)(F)C1=CC1
1. FC(F)(F)[C@@]12C=NO[C@@H]1C2; ΔE = -72.7 ± 0.7 kcal/mol   activation energy 6.8 ± 0.7 kcal/mol
2. F/C=N\OC1CC1=C(F)F; ΔE = -23.2 ± 0.7 kcal/mol   activation energy 48.5 ± 0.8 kcal/mol

* * *

C#[N+][O-].C1=C(c2ccncc2)C1
1. C1=NO[C@@]2(c3ccncc3)C[C@@H]12; ΔE = -68.3 ± 0.8 kcal/mol   activation energy 8.5 ± 0.8 kcal/mol
2. [O-]/N=C\C1C=[N+]=CC=C1C1=CC1; ΔE = 18.7 ± 2.2 kcal/mol   activation energy 20.9 ± 0.9 kcal/mol
3. C#[N+]OCC=C=C1C=C[N-]C=C1; ΔE = 28.1 ± 2.2 kcal/mol   activation energy 55.2 ± 2.2 kcal/mol